Reactions found by calculation (gas phase, electronic energies; relative to separate molecules; products apart, ions in contact; closed-shell steps only)

reactant: NO[C@@H]1CC[C@@:1]1([OH:2])[Br:3]
product: NOC1CC[C:1]1=[O:2].[BrH:3]
bonds: broken C1–Br3, O2–H4; formed Br3–H4
barrier: 32.7 ± 0.6 kcal/mol
reaction energy: +12.6 ± 0.6 kcal/mol

reactant: CCN(C)[C:1]#C[CH2:2][CH:3](C)[OH:4]
product: CCN(C)[CH:1]=C=[CH2:2].C[CH:3]=[O:4]
bonds: broken C2–C3, O4–H5; formed C1–H5
barrier: 48.4 ± 0.7 kcal/mol
reaction energy: +15.7 ± 0.7 kcal/mol

reactant: CC(O)C[C:4]#C[N:3](C)[CH2:2][CH3:1]
product: CC(O)C[CH:4]=C=[N:3]C.[CH2:1]=[CH2:2]
bonds: broken C1–H5, C2–N3; formed C4–H5
barrier: 50.7 ± 0.7 kcal/mol
reaction energy: +11.7 ± 0.7 kcal/mol

reactant: CC(O)C[C:2]#CN(C)[CH2:1]C
product: CC(O)C/[CH:2]=[C-]/[N+](C)=[CH:1]/C
bonds: broken C1–H3; formed C2–H3
barrier: 63.4 ± 0.7 kcal/mol
reaction energy: +28.6 ± 0.7 kcal/mol

reactant: OC/[C:2](O)=C/N=[O:1]
product: OC[C:2]1(O)C=N[O:1]1
bonds: formed O1–C2
barrier: 39.5 ± 0.6 kcal/mol
reaction energy: +1.1 ± 0.5 kcal/mol

reactant: OC/C(O)=[CH:2]/N=[O:1]
product: OCC(O)=[C:2]=N[OH:1]
bonds: broken C2–H3; formed O1–H3
barrier: 61.0 ± 0.5 kcal/mol
reaction energy: +13.0 ± 0.5 kcal/mol

reactant: O=N/[CH:1]=[C:2](\O)C[OH:3]
product: O=N[CH2:1][C:2]1(O)C[O:3]1
bonds: broken O3–H4; formed C1–H4, C2–O3
barrier: 63.4 ± 0.5 kcal/mol
reaction energy: +18.0 ± 0.5 kcal/mol

reactant: O/C(=C\N=[O:1])[CH2:2]O
product: OC(/C=N/[OH:1])=[CH:2]\O
bonds: broken C2–H3; formed O1–H3
barrier: 77.7 ± 0.5 kcal/mol
reaction energy: -16.6 ± 0.5 kcal/mol

reactant: CC(=[O+]\C(C)(C)C)/[CH:1]=C\[CH2:2][O:3][CH3:4]
product: C/C(=[O+]\C(C)(C)C)[CH2:1]C=[CH2:2].[O:3]=[CH2:4]
bonds: broken C2–O3, C4–H5; formed C1–H5
barrier: 52.2 ± 0.8 kcal/mol
reaction energy: +5.5 ± 0.5 kcal/mol

reactant: C[C@H](O)[C@H:2]([NH:1]C)[O:3]/C=[N:4]/O
product: CC(O)/[CH:2]=[N:1]\C.O[NH:4]C=[O:3]
bonds: broken N1–H5, C2–O3; formed N4–H5
barrier: 28.9 ± 0.7 kcal/mol
reaction energy: +14.0 ± 0.7 kcal/mol

reactant: CN[C@H](O/C=N/O)[C@H:1]([CH3:2])[OH:3]
product: CNC(O/C=N/O)[CH:1]=[CH2:2].[OH2:3]
bonds: broken C1–O3, C2–H4; formed O3–H4
barrier: 77.5 ± 0.7 kcal/mol
reaction energy: +17.2 ± 0.7 kcal/mol

reactant: CC(C)(C)C/N=[C:2](/[CH3:1])[NH2:3]
product: CC(C)(C)CN=[C:2]=[CH2:1].[NH3:3]
bonds: broken C1–H4, C2–N3; formed N3–H4
barrier: 80.6 ± 0.6 kcal/mol
reaction energy: +35.7 ± 0.6 kcal/mol

reactant: CC(C)(C)C/N=[C:2](/[CH3:1])[NH2:3]
product: CC(C)(C)CN=[C:2]=[NH:3].[CH4:1]
bonds: broken C1–C2, N3–H4; formed C1–H4
barrier: 100.2 ± 0.6 kcal/mol
reaction energy: +20.7 ± 0.6 kcal/mol

reactant: Cl[C:4]#C[O:3][CH:2](Br)[CH3:1]
product: Br[CH:2]=[CH2:1].Cl[CH:4]=C=[O:3]
bonds: broken C1–H5, C2–O3; formed C4–H5
barrier: 36.6 ± 0.5 kcal/mol
reaction energy: -11.3 ± 0.5 kcal/mol

reactant: ClC#CO[CH:2]([CH3:1])[Br:3]
product: ClC#CO[CH:2]=[CH2:1].[BrH:3]
bonds: broken C1–H4, C2–Br3; formed Br3–H4
barrier: 51.0 ± 0.5 kcal/mol
reaction energy: +21.9 ± 0.5 kcal/mol

reactant: ClC#C[O:3][CH:2](Br)[CH3:1]
product: Br[CH:2]=[CH2:1].ClC#C[OH:3]
bonds: broken C1–H4, C2–O3; formed O3–H4
barrier: 63.3 ± 0.7 kcal/mol
reaction energy: +20.5 ± 0.5 kcal/mol

reactant: ClC#CO[CH:2]([CH3:1])[Br:3]
product: ClC#CO[CH2:2][CH2:1][Br:3]
bonds: broken C1–H4, C2–Br3; formed C1–Br3, C2–H4
barrier: 76.9 ± 0.5 kcal/mol
reaction energy: +2.7 ± 0.5 kcal/mol

reactant: CCO/[CH:1]=[CH:2]/N.O=C1[CH:3]2[O:4][P:5]12
product: CCO[C@H:1]1[C@H:2](N)[P:5]1C(=O)[CH:3]=[O:4]
bonds: broken C3–P5, O4–P5; formed C1–P5, C2–P5
barrier: -4.7 ± 0.8 kcal/mol
reaction energy: -43.0 ± 0.8 kcal/mol

reactant: CCO/C=C/[NH2:1].O1C2P1[C:3]2=[O:2]
product: CCO/C=C/[NH:1][C@@:3]1([OH:2])[C@@H]2OP21
bonds: broken N1–H4; formed N1–C3, H4–O2
barrier: 28.8 ± 0.8 kcal/mol
reaction energy: -11.9 ± 0.8 kcal/mol

reactant: CN/C(=C/[NH2:1])C(F)=[O:2]
product: CN/C(C=[NH:1])=C(\F)[OH:2]
bonds: broken N1–H3; formed O2–H3
barrier: 17.4 ± 0.6 kcal/mol
reaction energy: +17.2 ± 0.6 kcal/mol

reactant: C[NH:1]/C(=[CH:2]/N)[C:3](F)=[O:4]
product: C/[N:1]=C1\[C@@H:2](N)[C@:3]1(F)[OH:4]
bonds: broken N1–H5; formed C2–C3, O4–H5
barrier: 67.4 ± 0.6 kcal/mol
reaction energy: +52.2 ± 0.6 kcal/mol

reactant: CN/[C:1](C(=O)F)=[CH:2]/N
product: CN[CH:1](C(=O)F)[C:2]N
bonds: broken C2–H3; formed C1–H3
barrier: 68.1 ± 0.6 kcal/mol
reaction energy: +37.3 ± 0.6 kcal/mol

reactant: CC[N:1]1CCO[C:2]1([CH3:3])[Cl:4]
product: CC[NH+:1]1CCO[C:2]1=[CH2:3].[Cl-:4]
bonds: broken C2–Cl4, C3–H5; formed N1–H5
barrier: 73.6 ± 0.6 kcal/mol
reaction energy: +38.2 ± 0.6 kcal/mol

reactant: CC[N:1]1C[CH2:2]OC1(C)Cl
product: CC[NH+:1]1C[CH-:2]OC1(C)Cl
bonds: broken C2–H3; formed N1–H3
barrier: 85.6 ± 0.6 kcal/mol
reaction energy: +77.4 ± 0.6 kcal/mol

reactant: CCN1C[CH2:1][O:2][C:3]1(C)Cl
product: CCN(C[CH:1]=[O:2])[CH:3](C)Cl
bonds: broken C1–H4, O2–C3; formed C3–H4
barrier: 94.8 ± 2.1 kcal/mol
reaction energy: +10.5 ± 0.6 kcal/mol

reactant: C[CH2:1][N:2]1CC[O:3][C:4]1(C)Cl
product: C[CH2:1][O:3]CC/[N:2]=[C:4](/C)Cl
bonds: broken C1–N2, O3–C4; formed C1–O3
barrier: 100.8 ± 0.7 kcal/mol
reaction energy: +13.1 ± 0.6 kcal/mol

reactant: COc1ccc([CH2:1]C(=O)C[O-:2])cc1
product: COc1ccc(/[CH:1]=C(\[O-])C[OH:2])cc1
bonds: broken C1–H3; formed O2–H3
barrier: 12.4 ± 0.5 kcal/mol
reaction energy: -19.7 ± 0.5 kcal/mol

reactant: COc1ccc(CC(=O)[CH2:1][O-:2])cc1
product: COc1ccc(C/C([O-])=[CH:1]\[OH:2])cc1
bonds: broken C1–H3; formed O2–H3
barrier: 44.7 ± 0.6 kcal/mol
reaction energy: +4.1 ± 0.5 kcal/mol

reactant: COc1ccc([CH2:1][C:2](=O)C[O-:3])cc1
product: COc1ccc([CH2:1][O:3]C[C-:2]=O)cc1
bonds: broken C1–C2; formed C1–O3
barrier: 69.2 ± 0.6 kcal/mol
reaction energy: +40.9 ± 0.6 kcal/mol

reactant: C[C:1]1([NH:2][OH:3])C=[N:4]SC1
product: C[C:1]1=C[NH:4]SC1.[NH:2]=[O:3]
bonds: broken C1–N2, O3–H5; formed N4–H5
barrier: 55.2 ± 0.6 kcal/mol
reaction energy: +40.2 ± 2.1 kcal/mol

reactant: CC1([NH:1]O)CSN=[CH:2]1
product: CC1([N-:1]O)C[S+]=N[CH2:2]1
bonds: broken N1–H3; formed C2–H3
barrier: 60.5 ± 0.6 kcal/mol
reaction energy: +41.0 ± 2.1 kcal/mol

reactant: CC1([NH:1]O)CS[N:3]=[CH:2]1
product: C[C@]12CS[NH:3][C@H:2]1[N:1]2O
bonds: broken N1–H4; formed N1–C2, N3–H4
barrier: 75.6 ± 0.6 kcal/mol
reaction energy: +19.5 ± 0.6 kcal/mol

reactant: C[C:1]1([NH:2][OH:3])C=NS[CH2:4]1
product: C[C:1]1([OH:3])C=NS[CH2:4][NH:2]1
bonds: broken C1–C4, N2–O3; formed C1–O3, N2–C4
barrier: 79.3 ± 0.6 kcal/mol
reaction energy: -30.5 ± 0.6 kcal/mol